Loss of methanethiol: 6 computed examples (gas phase, no zero-point energy; relative to separate molecules; products apart, ions in contact; closed-shell steps only; machine-learned potential)

(reaction energy, barrier; eV)
CNC(C)(SC)C(=O)O>>C=C(NC)C(=O)O.CS  +0.71 ± 0.03  2.32 ± 0.03
OO[SiH3-]CS>>CS.O1O[SiH3-]1  -0.81 ± 0.02  0.87 ± 0.02
CSC1(C)NCC(=O)C1=O>>C=C1NCC(=O)C1=O.CS  +1.04 ± 0.03  2.02 ± 0.03
CCCC1(SC)CCO1>>CC/C=C1/CCO1.CS  +1.00 ± 0.03  2.57 ± 0.03
CSC(=O)CCCO.[N-]=[N+]=N>>CS.O=C=CCCO.[N-]=[N+]=N  +1.59 ± 0.03  2.28 ± 0.03
CSC(=O)CN.S>>CS.NCC#[O+].[SH-]  +2.86 ± 0.09  3.02 ± 0.02